Isomers by computed energy, kcal/mol (gas phase, no zero-point energy; best shapes found; ±0.6 kcal/mol)

CC(C)=C1NCC1=O  0.0
C=C(C)C1=C(O)CN1  18.4
CC(C)=C1N2CC12O  40.9

C=C=C1C(=S)CNC1C  0.0
CC#CC1CC(=S)CN1  3.3
C=C=C1[C@@H]2C[C@@]1(S)CN2  24.5